Isomers, calculated energies in kcal/mol (gas phase, electronic energies; best shapes found; machine-learned potential, ±2 kcal/mol)

CC1=CC(=C=O)SC1=S < Cc1cc(=O)c(=S)c1=S < CC1=CC(=O)[C@@]23S[C@@]12S3 < CC1=CC([O-])=C=[S+]C1=S < CC1=CC2([C]O2)SC1=S < C=C1C=C([O-])[C]SC1=[SH+]
0.0, 6.4, 40.7, 54.1, 60.8, 94.3